Computed activation energies (gas phase, no zero-point energy; relative to separate molecules; closed-shell steps only)

product, barrier (kJ/mol)

Reactions of B/C(=C(/C)F)C(F)F
BF.CC(F)=C=CF	138 ± 2
B/C(=C\F)C(=C)F.F	238 ± 2  (loss of hydrogen fluoride)
BC(C(=C)F)=C(F)F.[H][H]	306 ± 2  (loss of hydrogen)
BC(=C=C)C(F)F.F	321 ± 2  (loss of hydrogen fluoride)
Reactions of CCC(O)=C=S
CCC([O-])=C=[SH+]	177 ± 9  ([1,4] hydrogen shift)
OC1(C=S)CC1	179 ± 9
CCC(=O)C=S	206 ± 9  ([1,3] hydrogen shift)
C=C.OC#CS	261 ± 2  (loss of ethylene)
CCC1OC1=S	272 ± 2
CCC#CSO	310 ± 2  ([1,3] shift of a group)
CC1C(O)=C1S	316 ± 2
Reactions of CB(C)N.CCOC(C)F
CC[NH2+][B-](C)(C)OC(C)F	268 ± 3
C.CB(N)[C@H](C)O[C@H](C)F	277 ± 3
CC(O)F.CCCB(C)N	403 ± 9
Reactions of CC1=CCP(C(=O)O)C1N
C[C@]12CCP1[C@@H]2N.O=C=O	193 ± 3  (loss of carbon dioxide)
C[C@]12CCP(C(=O)O1)[C@H]2N	238 ± 3
C[C@H]1[C@H](N)P2C[C@@H]12.O=C=O	252 ± 3  (loss of carbon dioxide)
C=C[C@]1(C)OC(O)=P[C@@H]1N	260 ± 3  ([3,3] sigmatropic shift)
C[C@]12C=CP([C@H]1N)C2(O)O	262 ± 3
CC1=CCP=C1N.O=CO	277 ± 3  (loss of formic acid)
CC1=CC=PC1N.O=CO	355 ± 3  (loss of formic acid)
C/C=C/CP(C=N)C(=O)O	444 ± 3
Reactions of [CH2+]/C(=C\C1CC1)COC
C=[O+]CC(=C)CC1CC1	69 ± 2  ([1,5] hydrogen shift)
C=[O+]C/C(C)=C/C1CC1	73 ± 2  ([1,5] hydrogen shift)
C=C([CH+]/C=C\C)COC	178 ± 2
Reactions of CN(C)c1ccon1
C=NC.N=C=CC=O	266 ± 3
C/N=c1\ccon1C	358 ± 2  ([1,3] shift of a group)
CN(C)C1=C=CON1	440 ± 2
C=NC.c1cnoc1	445 ± 9
Reactions of C[SiH2]CBr
C[SiH](C)Br	223 ± 1
CC[SiH2]Br	254 ± 1
Br.C=[SiH]C	289 ± 11  (loss of hydrogen bromide)
C/[SiH]=C/Br.[H][H]	383 ± 1  (loss of hydrogen)
C=[SiH]CBr.[H][H]	386 ± 1  (loss of hydrogen)
C=[SiH2].CBr	408 ± 2  (loss of bromomethane)
Reactions of N#Cc1ccon1
N#CN=C=CC=O	304 ± 2
N#CC1=C=CON1	475 ± 2